Computed reactions, easiest found (gas phase, no zero-point energy; products in contact; ±0.4 kcal/mol)

Reactions of C/C(F)=N\[OH2+]
- C/C(F)=[NH+]\O: activation energy 32.5 kcal/mol, ΔE -28.1 kcal/mol
- C[N+]#CF.O: activation energy 41.3 kcal/mol, ΔE -22.0 kcal/mol
- C/C([OH2+])=N\F: activation energy 54.3 kcal/mol, ΔE 17.6 kcal/mol

Reactions of C=CC/C(=N\[OH2+])OC(C)=O
- C=CCc1n[o+]c(C)o1.O: activation energy 3.9 kcal/mol, ΔE -23.1 kcal/mol